Computed reactions and their energies (electronic energies, gas phase; products apart; closed-shell steps only; ±0.6 kcal/mol)

C=NC(N)SC(=N)O

| product | reaction energy (kcal/mol) |
|---|---|
| N/C=N/CNC(O)=S | -23.5 |
| C=NC=N.NC(O)=S | 2.7 |
| C=NC(N)S.N=C=O | 3.5 |

CC[C@@H]1POC[C@H]1N

| product | reaction energy (kcal/mol) |
|---|---|
| CCC1C=COP1.N | 12.3 |
| CCC(=P)C(N)CO | 26.2 |
| CC/C=P\OCCN | 14.1 |
| C=C(N)C(CC)PO | 0.9 |
| CC[C@H](P)[C@H](N)C=O | 18.6 |
| CCCPOCC=N | 16.0 |
| CCC(C=N)POC | 17.2 |

C/C=C(/OCC)C(C)Br

| product | reaction energy (kcal/mol) |
|---|---|
| Br.C=C/C(=C/C)OCC | 20.9 |
| C=C.CCC(=O)C(C)Br | 7.4 |
| Br.C=C/C(=C\C)OCC | 20.0 |
| C.C=C/C(=C/Br)OCC | 24.3 |
| C/C=C/C(C)(Br)OCC | -0.6 |

C/C(Cl)=C(\C)C1(Cl)CC1

| product | reaction energy (kcal/mol) |
|---|---|
| C=C(Cl)C(C)=C1CC1.Cl | 24.9 |
| C=C(CCl)/C(C)=C(/C)Cl | -7.6 |
| C/C(Cl)=C(\C)C1=CC1.Cl | 37.9 |
| CC1=C(Cl)CCC1(C)Cl | -31.5 |
| C=C=C(C)C1(Cl)CC1.Cl | 29.9 |
| C=C(Cl)/C(C)=C(\Cl)CC | -6.6 |